Isomers, calculated energies in kcal/mol (electronic energies, gas phase; best shapes found; machine-learned potential, ±0.5 kcal/mol)

isomer,energy
CC(=O)NC(F)(Cl)Cl,0
CC(=N)OC(F)(Cl)Cl,14
C/C=N\OC(F)(Cl)Cl,49

isomer,energy
OC1C=NCO1,0
[O-][N+]1=CCOC1,44
ON1C=COC1,45
C=[O+][CH-]/C=N\O,88

isomer,energy
CC(C)C1C=CCCC1,0
CC(C)[C@@H]1C=C[C@H](C)C1,2
C=CCC(C=C)C(C)C,23

isomer,energy
BrC1CC=CCC1,0
C=CCC(Br)C=C,24
C=CCC/C=C\Br,26
C=CCC/C=C/Br,26